Computed reactions, easiest found (electronic energies, gas phase; products apart; closed-shell steps only; from a machine-learned potential)

product, barrier, reaction energy (kcal/mol)

**Clc1ccc(-c2cccs2)cc1**
ClC1=C[C@H]2C(=C3SC=C[C@@H]32)C=C1	75.5 ± 0.9	71.5 ± 0.9  (ring closure (ring of 4))

---

**Oc1ccc(CCl)s1**
O=C1CC=C(CCl)S1	65.8 ± 0.6	-4.8 ± 0.6  ([1,3] hydrogen shift)
O=C=C/C=C(\S)CCl	72.1 ± 0.6	20.8 ± 0.6
OC(=S)/C=C\C=C/Cl	81.1 ± 0.6	14.7 ± 0.6
OC1C=C/C(=C/Cl)S1	89.8 ± 0.6	10.7 ± 0.6  ([1,5] hydrogen shift)
OC(=S)C=C=CCCl	94.9 ± 0.6	29.2 ± 0.6
O=C1C=CC(CCl)S1	102.5 ± 0.6	-6.6 ± 0.6  ([1,5] hydrogen shift)

---

**FC(F)(F)Oc1ccc(C2CC2)s1**
C=CCc1ccc(OC(F)(F)F)s1	62.8 ± 2.2	-4.9 ± 0.9
C=C(C)c1ccc(OC(F)(F)F)s1	73.0 ± 2.2	-10.2 ± 0.9
FC(F)(F)OC12C=CC(=CCC1)S2	85.7 ± 0.9	37.3 ± 0.9  ([1,5] shift of a group)
FC(F)(F)OC(=S)C=C=CC1CC1	92.8 ± 0.9	36.6 ± 0.9
FC(F)(F)O/C(S)=C/C=C=C1CC1	96.8 ± 0.9	53.9 ± 0.9
C=C/C=C1\CC=C(OC(F)(F)F)S1	98.0 ± 2.3	6.9 ± 0.9

---

**Cc1ccc(-c2ccc(C3CO3)s2)cc1**
Cc1ccc(-c2ccc(CC=O)s2)cc1	46.6 ± 2.3	-21.2 ± 1.1

---

**O=C(O)Cc1ccc(CCO)s1**
C=C1CC=C(CCO)S1.O=C=O	46.5 ± 0.8	13.9 ± 0.8  (loss of carbon dioxide)
C=C1CC=C(CC(=O)O)S1.C=O	53.5 ± 0.8	39.4 ± 0.8  (loss of formaldehyde)
C=C1C=CC(CCO)S1.O=C=O	66.2 ± 0.8	10.9 ± 0.8  (loss of carbon dioxide)
C=Cc1ccc(CC(=O)O)s1.O	69.2 ± 0.8	10.6 ± 0.8  (loss of water)
O=C(O)/C=C\C=C/C(=S)CCO	70.0 ± 0.8	33.6 ± 0.8
Cc1ccc(CCO)s1.O=C=O	76.5 ± 0.8	-7.1 ± 0.8  (loss of carbon dioxide)
O=C(O)C/C(S)=C/C=C=CCO	96.6 ± 0.8	47.7 ± 0.8

---

**NCc1ccc(OC(F)(F)F)s1**
C=C1SC(OC(F)(F)F)=CC1N	72.6 ± 2.2	15.2 ± 0.8  ([1,3] shift of a group)
C=C1C=CC(N)(OC(F)(F)F)S1	82.1 ± 0.8	6.9 ± 0.8  ([1,5] shift of a group)
C=N.FC(F)(F)Oc1cccs1	85.0 ± 0.8	22.8 ± 0.8
N/C=C1/C=CC(OC(F)(F)F)S1	85.2 ± 0.8	2.3 ± 0.8  ([1,5] hydrogen shift)
FC(F)(F)OC1=CCC2(CN2)S1	85.4 ± 0.8	27.8 ± 0.8
NCC=C=CC(=S)OC(F)(F)F	95.5 ± 0.8	36.9 ± 0.8

---

**NC(=O)c1ccc(C=O)s1**
N=C(O)c1ccc(C=O)s1	45.8 ± 0.7	11.4 ± 0.7  ([1,3] hydrogen shift)
N=C=O.O=Cc1cccs1	77.3 ± 0.7	16.9 ± 0.7  (loss of isocyanic acid)
NC(=O)C=C=CC(=S)C=O	104.6 ± 0.7	49.7 ± 0.7
NC(=O)C(=S)C=C=CC=O	115.0 ± 0.7	47.8 ± 0.7

---

**Nc1ccc(C2CCC2)s1**
N=C1CC=C(C2CCC2)S1	76.2 ± 0.7	7.3 ± 0.7  ([1,3] hydrogen shift)